Computed reactant, transition state and product (electronic energies, gas phase; ±0.5 kcal/mol)

CP(C)CC(N)O → CP(C)CC=O.N (loss of ammonia)

Start (Å)
C -1.11 1.29 -0.05
O -1.60 2.24 0.88
N -0.83 1.98 -1.29
C 0.15 0.62 0.46
P 0.77 -0.73 -0.64
C -0.46 -2.04 -0.25
C 2.16 -1.32 0.41
H -1.91 0.56 -0.13
H -1.04 3.01 0.79
H -0.29 1.39 -1.92
H -1.69 2.25 -1.76
H 0.94 1.37 0.53
H -0.04 0.23 1.46
H -1.42 -1.80 -0.72
H -0.12 -2.99 -0.66
H -0.61 -2.15 0.83
H 1.84 -1.51 1.44
H 2.96 -0.58 0.41
H 2.56 -2.25 -0.01

Saddle point (Å), 41 kcal/mol above the start
C -1.11 1.34 0.21
O -1.39 2.43 0.96
N -0.82 2.10 -1.11
C 0.13 0.55 0.62
P 0.67 -0.72 -0.59
C -0.56 -2.04 -0.26
C 2.10 -1.41 0.32
H -1.95 0.66 0.01
H -1.01 2.94 -0.30
H 0.09 1.95 -1.53
H -1.54 2.01 -1.81
H 0.94 1.27 0.76
H -0.08 0.11 1.60
H -1.54 -1.74 -0.63
H -0.27 -2.95 -0.80
H -0.63 -2.26 0.80
H 1.83 -1.69 1.34
H 2.91 -0.68 0.35
H 2.47 -2.30 -0.20

Product (Å), +10 kcal/mol from the start
C -1.38 1.09 0.84
O -1.76 2.03 1.50
N -0.72 2.24 -1.93
C -0.01 0.48 1.01
P 0.56 -0.62 -0.36
C -0.54 -2.06 -0.05
C 2.09 -1.25 0.44
H -2.05 0.63 0.09
H -0.23 3.11 -1.74
H -0.01 1.54 -2.14
H -1.25 2.38 -2.78
H 0.70 1.30 1.15
H -0.03 -0.08 1.95
H -1.57 -1.81 -0.32
H -0.23 -2.89 -0.68
H -0.52 -2.37 1.00
H 1.90 -1.61 1.45
H 2.83 -0.46 0.48
H 2.49 -2.07 -0.16

Bond lengths, start to saddle to product (Å; atoms in order): C1–N3 1.45, 1.55, 3.07; O2–H9 0.96, 1.41, 3.75; N3–H9 2.33, 1.18, 1.01